Calculated start, saddle point and product (gas phase, electronic energies; ±0.4 kcal/mol)

CCC(Cl)OC → C/C=C\OC.Cl (loss of hydrogen chloride)

15
reactant, positions in Å
C 1.7 -0.5 1.1
C 1.3 0.6 0.1
C -0.2 0.7 -0.1
Cl -1.1 1.2 1.4
O -0.7 -0.6 -0.6
C -2.0 -0.6 -1.0
H 1.2 -0.3 2.1
H 2.7 -0.5 1.2
H 1.4 -1.5 0.7
H 1.7 0.5 -0.9
H 1.6 1.6 0.5
H -0.5 1.4 -0.9
H -2.1 0.1 -1.9
H -2.7 -0.3 -0.2
H -2.2 -1.6 -1.4

15
transition state, 39.9 kcal/mol above the reactant
C 1.9 -0.7 0.6
C 1.3 0.4 -0.2
C -0.0 0.3 -0.7
Cl -0.7 2.0 1.5
O -0.8 -0.6 -0.3
C -2.2 -0.4 -0.4
H 1.2 -1.2 1.2
H 2.8 -0.4 1.1
H 2.2 -1.5 -0.1
H 1.9 1.1 -0.8
H 0.7 1.2 0.6
H -0.5 1.1 -1.2
H -2.5 -0.0 -1.4
H -2.5 0.4 0.4
H -2.7 -1.3 -0.2

15
product, 16.6 kcal/mol relative to the reactant
C 1.9 -0.7 0.5
C 1.3 0.2 -0.5
C 0.0 0.2 -0.8
Cl -0.3 1.8 2.3
O -0.9 -0.7 -0.3
C -2.2 -0.3 -0.4
H 1.2 -1.3 1.0
H 2.5 -0.2 1.2
H 2.6 -1.4 -0.1
H 1.9 1.0 -1.0
H 0.2 1.3 1.2
H -0.4 0.9 -1.5
H -2.5 -0.0 -1.5
H -2.4 0.6 0.2
H -2.8 -1.1 -0.1

Bond lengths, start to saddle to product (Å; atoms in order): C2-H11 1.09, 1.23, 2.30; C3-Cl4 1.83, 2.85, 3.51; Cl4-H11 2.84, 1.87, 1.29